Loss of water, calculated reaction energy and barrier (gas phase, no zero-point energy; products apart; closed-shell steps only; machine-learned potential)

reaction energy, barrier in kJ/mol
OC1N=CC/C1=C/S | O.S=CC1=CN=CC1 | 25 ± 2 | 131 ± 2
C=C(C(N)O)C(F)(CO)CO | C=C(C=N)C(F)(CO)CO.O | 70 ± 3 | 201 ± 3
CC(C)C(O)P | CC(C)C=P.O | 40 ± 2 | 215 ± 2
CC(S)(CN)OC(=O)O | CC1(S)CNC(=O)O1.O | 8 ± 3 | 219 ± 3
C[C@]1(Cl)C[C@@](N)(O)C1 | CC1(Cl)CC(=N)C1.O | 61 ± 2 | 249 ± 2
CN[C@@H](O)[C@](C)(N)O | C/N=C\C(C)(N)O.O | 95 ± 2 | 281 ± 2
CC(C)(O)CSCF | CC(C)=CSCF.O | 64 ± 2 | 285 ± 2
CC(C)[C@@H](N)[C@@H](C)O | C/C=C(/N)C(C)C.O | 40 ± 2 | 310 ± 2
CC(C)C(O)(O)C=O | CC(C)C(O)=C=O.O | 129 ± 1 | 330 ± 2
C=CC(O)(Br)CCCC | C=C=C(Br)CCCC.O | 120 ± 3 | 348 ± 3